Isomers by computed energy, kJ/mol (electronic energies, gas phase; best shapes found; from a machine-learned potential)

CCC1=NC(C)=CCCC1  0
C/C=C1\CCCCC(C)=N1  5 ± 3
C=CC(=C)/N=C(/C)CCC  75 ± 3
C=CCC/C(C)=N\C=C\C  91 ± 3
CC=C=N/C(C)=C/CCC  120 ± 3

[O-]/[NH+]=C\CC(Cl)CO  0
ClC1CCNOOC1  189 ± 2
N=CCC(Cl)C[OH+][O-]  252 ± 2

CN(CBr)[N+](=O)[O-]  0
C/N=[N+](\[O-])OCBr  59 ± 2
CO/[N+]([O-])=N/CBr  65 ± 2

CC1=CC(F)C=C1  0
C=C1C(C)=CC1F  87 ± 2
C=C=C(C)/C=C/F  113 ± 2
C=C1C/C1=C\CF  188 ± 2

CO/C=C1/C=NC1  0
C=NC=C=COC  42 ± 2
CO[C@H]1[C@H]2C=N[C@H]21  92 ± 2
COCC1=CN=C1  157 ± 2
CO[C]C1C=NC1  179 ± 2

CNC(=O)C=S  0
CN1SCC1=O  45 ± 2
O=C1CNSC1  48 ± 2
CNSC=C=O  105 ± 2
CN1[S+]2[CH-]C12O  162 ± 2

C#C/C(=N/CF)C(=O)S  0
O=C1C(=N\CF)/C1=C\S  91 ± 3
C#C/C(C=O)=[N+](/[S-])CF  91 ± 3
C#CC(=C=O)N(S)CF  97 ± 3
C=C=C(C#[O+])N([S-])CF  204 ± 9

CNCN/N=C\C(=O)ON  0
CN1CNN=CC1(O)ON  33 ± 3
CN1CNN[C@H]2O[C@]21ON  126 ± 3
CN1C[NH+]=NCC1([O-])ON  236 ± 3

C=C/C=C/C=C=N  0
C#C/C=C/C(=C)N  34 ± 2
C=C=CC1C=C1N  177 ± 2

CN(CS(C)(=O)=O)[N+](=O)[O-]  0
CO/[N+]([O-])=N/CS(C)(=O)=O  60 ± 3
C/N=[N+](\[O-])OCS(C)(=O)=O  65 ± 3